Calculated relative energies of isomers, kcal/mol (electronic energies, gas phase; best shapes found; machine-learned potential, ±0.6 kcal/mol)

| isomer | energy |
|---|---|
| CN(C=O)C/C=C/CO | 0 |
| CN1CC=C(CO)C1O | 4 |
| CN1CC[C@]2(CO)O[C@H]12 | 13 |
| CNC/C=C(\C=O)CO | 13 |
| CN1C[C@H]2[C@H](CO)[C@]21O | 43 |

---

| isomer | energy |
|---|---|
| C=C1NCC1(C#CN)NC | 0 |
| CN[C@]12CN[C@@]1(C)C2=C=N | 6 |
| C#CNCC(=C=CN)NC | 9 |